Ring closure (ring of 6): 5 computed examples (gas phase, electronic energies; ±0.6 kcal/mol)

(reaction energy; kcal/mol)
C=C/C(C)=N\C1=CC1 → CC1=CCC2CC2=N1: -21.8
CP(C)CC(=O)C=[N+]=[N-] → CP1(C)=NN=CC(=O)C1: +0.1
C=C/C(C=C=C=[S+]C)=[B-](\C)O → CSC1=C=CC(B(C)O)=CC1: +9.2
CS(=O)CC(=O)C=[N+]=[N-] → CS1(=O)=NN=CC(=O)C1: +22.5
CC(=S)/N=C\C#COCCN → CC1=NC=C=C(OCCN)S1: -10.2